Calculated reaction path (gas phase, electronic energies; ±0.6 kcal/mol)

C=N/C=C(/C)C(=C)CC → CCC1=C(C)C=NCC1 (ring closure (ring of 6))

Reactant (Å):
C 1.71 0.58 -2.05
N 2.00 1.07 -0.91
C 2.02 0.20 0.19
C 0.97 -0.47 0.68
C 1.09 -1.31 1.91
C -0.40 -0.34 0.10
C -1.01 -1.38 -0.47
C -1.04 1.01 0.28
C -2.45 1.15 -0.28
H 1.66 1.25 -2.91
H 1.51 -0.48 -2.20
H 2.98 0.16 0.71
H 2.11 -1.30 2.30
H 0.80 -2.34 1.70
H 0.42 -0.94 2.70
H -2.01 -1.31 -0.86
H -0.50 -2.33 -0.57
H -1.05 1.24 1.35
H -0.39 1.76 -0.17
H -3.13 0.44 0.19
H -2.83 2.15 -0.10
H -2.47 0.97 -1.36

Transition state (Å), 21.0 kcal/mol above it:
C 1.39 -0.28 -2.28
N 2.22 0.25 -1.39
C 2.19 -0.13 -0.12
C 1.03 -0.37 0.64
C 1.18 -0.22 2.13
C -0.24 -0.25 0.04
C -0.48 -0.76 -1.24
C -1.27 0.60 0.75
C -2.63 0.71 0.08
H 1.20 0.29 -3.18
H 1.40 -1.35 -2.42
H 3.09 0.07 0.44
H 2.20 -0.44 2.43
H 0.52 -0.91 2.66
H 0.94 0.79 2.47
H -1.37 -0.46 -1.78
H -0.16 -1.76 -1.44
H -1.40 0.18 1.75
H -0.86 1.60 0.91
H -3.08 -0.27 -0.06
H -3.30 1.31 0.70
H -2.56 1.20 -0.89

Product (Å), at -23.5 kcal/mol:
C 1.09 -0.35 -2.08
N 2.33 -0.63 -1.36
C 2.27 -0.39 -0.10
C 1.09 0.09 0.63
C 1.28 0.65 2.01
C -0.12 -0.07 0.06
C -0.16 -0.71 -1.31
C -1.39 0.27 0.81
C -2.68 0.16 0.02
H 1.09 0.72 -2.31
H 1.13 -0.89 -3.03
H 3.18 -0.55 0.48
H 2.31 0.56 2.32
H 0.66 0.12 2.74
H 1.00 1.70 2.05
H -1.03 -0.37 -1.87
H -0.25 -1.79 -1.20
H -1.45 -0.38 1.69
H -1.29 1.28 1.20
H -2.84 -0.86 -0.35
H -3.53 0.41 0.65
H -2.69 0.83 -0.83

Bond lengths, start to saddle to product (Å; atoms in order): C1–C7 3.70, 2.19, 1.52